Computed reactions, easiest found (gas phase, electronic energies; relative to separate molecules; ±4 kJ/mol)

C#CCC1=CC1.Nc1ccccc1

| product | barrier (kJ/mol) | reaction energy (kJ/mol) |
|---|---|---|
| C=C(CC1=CC1)C1C=CC=CC1=N | 186 | -42 |